Substituent effects on [R]C1C=CCC1 with hydrogen fluoride, computed (gas phase, no zero-point energy; relative to separate molecules; closed-shell steps only; lowest routes found; ±3 kJ/mol)

R = trifluoromethoxy: F.FC(F)(F)OC1C=CCC1 → CCC(/C=C\F)OC(F)(F)F

| R | barrier (kJ/mol) | reaction energy (kJ/mol) |
|---|---|---|
| ethyl | 390 | 17 |
| aminomethyl | 392 | 21 |
| dimethylphosphino | 398 | 17 |
| trimethylsilyl | 399 | 17 |
| trifluoromethoxy | 404 | 24 |